Calculated reactions and barriers (gas phase, no zero-point energy; from a machine-learned potential, ±0.4 kcal/mol)

C[C@@H:1]1C(=O)[C@H:2]1N>>C/[CH:1]=C(/[O-])[CH:2]=[NH2+]
broken C1–C2
activation energy 6.7 kcal/mol; ΔE -4.6 kcal/mol

C[C@@H]1[C:1](=O)[C@H:2]1N>>CC([CH:1]=O)[C:2]N
broken C1–C2, C2–H3; formed C1–H3
activation energy 52.2 kcal/mol; ΔE 8.7 kcal/mol

C[C@@H:1]1[C:2](=O)[C@H:3]1[NH2:4]>>C/[CH:1]=[CH:3]/[C:2](=O)[NH2:4]
broken C1–C2, C3–N4; formed C2–N4
activation energy 58.6 kcal/mol; ΔE -45.7 kcal/mol